Isomers by computed energy, kcal/mol (gas phase, electronic energies; best shapes found; ±0.7 kcal/mol)

| isomer | energy |
|---|---|
| OCC1(F)C=CCO1 | 0 |
| F[C@]12CO[C@H](CO1)C2 | 4 |
| F[C@]12CO[C@H]1CCO2 | 13 |

---

| isomer | energy |
|---|---|
| CCC(C=O)(CO)PF | 0 |
| CCC(P)(CO)C(=O)F | 4 |
| CC[C@]1(P)CO[C@]1(O)F | 20 |
| CC[C@]1(CO)P[C@]1(O)F | 25 |

---

| isomer | energy |
|---|---|
| C=C=C(O)SC(C)SCC | 0 |
| CCSC(C)SC#CCO | 1 |
| CC[C@]1(CO)[C]S[C@H](C)S1 | 2 |
| C[C@H]1S[C][C@@H](CO)CCS1 | 11 |

---

| isomer | energy |
|---|---|
| C[C@H](N)[C@]1(O)CN=CC1(C)C | 0 |
| C[C@H](N)[C@@]1(O)CN=CC1(C)C | 1 |
| C=NCC(C)(C)C(=O)C(C)N | 10 |